Easiest reactions found, calculated (electronic energies, gas phase; relative to separate molecules)

# S=C(CCl)CC1=CC1

| product | barrier (kJ/mol) | reaction energy (kJ/mol) | kind |
|---|---|---|---|
| ClC[C@@H]1C=C2C[C@@H]2S1 | 190 ± 2 | -38 ± 2 |  |
| C=C/C=C\C(=S)CCl | 222 ± 2 | -145 ± 2 |  |
| SC1(CCl)CC12C=C2 | 224 ± 3 | 65 ± 2 |  |
| S=C1CC2(CC2)C1Cl | 230 ± 9 | -92 ± 2 |  |
| S/C(=C/Cl)CC1=CC1 | 234 ± 2 | 6 ± 2 | [1,3] hydrogen shift |
| ClC[C@@H]1CC2=C[C@H]2S1 | 244 ± 2 | -28 ± 2 |  |

---

# BC(=C)C#CO.S=C1N2NC12Cl

| product | barrier (kJ/mol) | reaction energy (kJ/mol) | kind |
|---|---|---|---|
| C=C([BH2-]N/C(Cl)=N/C#[S+])C#CO | 13 ± 4 | -443 ± 4 |  |
| BC1=C=C(O)S[C@@]2(C1)N1N[C@@]12Cl | 74 ± 4 | -141 ± 4 | [4+2] cycloaddition |